Computed reactions and their energies (gas phase, electronic energies; relative to the pair in contact; products in contact; closed-shell steps only; machine-learned potential)

**C[O-].[SiH3]c1ccco1**
→ CO.[SiH3]c1cc[c-]o1: ΔE -0.6 ± 0.6 kcal/mol  (hydrogen transfer between molecules)
→ CO.[SiH3]c1[c-]cco1: ΔE +3.0 ± 0.6 kcal/mol  (hydrogen transfer between molecules)

**Brc1ccco1.C[O-]**
→ Brc1cc[c-]o1.CO: ΔE -1.8 ± 0.6 kcal/mol  (hydrogen transfer between molecules)
→ Brc1[c-]cco1.CO: ΔE +0.8 ± 0.6 kcal/mol  (hydrogen transfer between molecules)
→ Brc1c[c-]co1.CO: ΔE +2.0 ± 0.6 kcal/mol  (hydrogen transfer between molecules)
→ COc1ccco1.[Br-]: ΔE -54.4 ± 0.6 kcal/mol  (substitution at carbon)
→ COC1C=C(Br)O[CH-]1: ΔE +24.3 ± 0.6 kcal/mol  (addition)

**C[O-].FC(F)c1ccco1**
→ CO.FC(F)c1cc[c-]o1: ΔE -1.4 ± 0.7 kcal/mol  (hydrogen transfer between molecules)
→ CO.FC(F)c1c[c-]co1: ΔE +3.2 ± 0.7 kcal/mol  (hydrogen transfer between molecules)
→ CO.F[C-](F)c1ccco1: ΔE +3.5 ± 0.7 kcal/mol  (hydrogen transfer between molecules)
→ CO.FC(F)c1[c-]cco1: ΔE +3.4 ± 0.7 kcal/mol  (hydrogen transfer between molecules)

**C=[O+]C.c1coc(-c2ccncc2)c1**
→ C=[O+]CC1(c2ccco2)C=CN=CC1: ΔE +20.7 ± 1.0 kcal/mol  (addition)

**C=[O+]C.FC(F)c1ccco1**
→ COCF.F/C=C1/C=CC=[O+]1: ΔE +0.9 ± 0.8 kcal/mol  (halogen transfer)
→ C=O.C[o+]1cccc1C(F)F: ΔE +19.3 ± 0.8 kcal/mol  (substitution at carbon)
→ C=O.CF.F/C=C1\C=CC=[O+]1: ΔE +8.9 ± 0.8 kcal/mol  (loss of fluoromethane)
→ C=O.CF.F/C=C1/C=CC=[O+]1: ΔE +7.4 ± 0.8 kcal/mol  (loss of fluoromethane)

**C=[O+]C.c1coc(C2CC2)c1**
→ C=CCc1ccc[o+]1COC: ΔE -4.7 ± 0.4 kcal/mol

**C=[O+]C.COC(=O)c1ccco1**
→ C=O.COC(=O)c1ccc[o+]1C: ΔE +24.0 ± 0.5 kcal/mol  (substitution at carbon)

**C#CCc1ccco1.O=N[O-]**
→ C#CC/C([O-])=C/C=C/ON=O: ΔE +15.7 ± 0.8 kcal/mol